Calculated reaction energies (gas phase, electronic energies; relative to the pair in contact; ±0.3 kcal/mol)

reactant: C#CC#CC.C[O-]
product: C#C/C(=[C-]/C)OC
reaction energy: -17.0 kcal/mol